Lowest calculated barriers found (gas phase, no zero-point energy; products apart; ±2 kJ/mol)

C[C@]12O[C@@]1(F)OC2=O
- CC(=C=O)OC(=O)F: activation energy 93 kJ/mol, energy change -105 kJ/mol
- CC(=O)C(=O)F.[C-]#[O+]: activation energy 96 kJ/mol, energy change -168 kJ/mol